Partners for O=C(F)CC1CO1: lowest calculated barriers found (gas phase, no zero-point energy; relative to the pair in contact; products in contact; closed-shell steps only; ±0.03 eV)

| partner | products | barrier (eV) | reaction energy (eV) |
|---|---|---|---|
| azide ion | [N-]=[N+]=NCC([O-])CC(=O)F | 0.79 | +0.02 |
| acetaldehyde enolate | C=CO.[O-]/C(F)=C\C1CO1 | 0.19 | -0.04 |
| acetate | CC(=O)O.[O-]/C(F)=C\C1CO1 | 0.42 | +0.37 |
| bromide | C=CCC(=O)F.[O-]Br | 2.92 | +2.27 |
| cyanide | N#C[C@@]([O-])(F)C[C@@H]1CO1 | 0.37 | -0.11 |